Loss of methanol, calculated reaction energy and barrier (gas phase, electronic energies; products apart; closed-shell steps only)

(reaction energy, barrier; kJ/mol)
CON/C(=C\O)SC(N)=C=O | CO.N=C(C=O)SC(N)=C=O | -113 ± 3 | 97 ± 3
C=C(F)C(CC)NOC | C=C(F)C(=N)CC.CO | -100 ± 3 | 255 ± 3
C=N[C@@H](C)[Si@](N)(S)CO | C=NC(C)[Si](N)=S.CO | 63 ± 3 | 214 ± 3
CC[C@@H](C)[C@](C)(C[SiH3])OC | CCC(C)/C(C)=C/[SiH3].CO | 66 ± 3 | 265 ± 3
COC(O)(C#N)C=O | CO.N#CC(=O)C=O | 80 ± 2 | 213 ± 2
COC/C(Br)=C\N | C=C(Br)C=N.CO | 56 ± 2 | 158 ± 2
CNC(Cl)C(=S)OC | CN1C(=S)C1Cl.CO | 190 ± 2 | 320 ± 2
CC[C@@H](CCO)[C@H](N)S | C=C(CC)C(N)S.CO | 97 ± 3 | 364 ± 3
CNC(C=N)(CO)C(C)C | C=[NH+][C-](C=N)C(C)C.CO | 178 ± 3 | 302 ± 9
CO[C@@]12CCC[C@H]1CCO2 | C=CC1CCCC1=O.CO | 39 ± 2 | 321 ± 2
CNC(Cl)C(=S)OC | CNC(Cl)=C=S.CO | 186 ± 2 | 351 ± 2
CCC(C)P(C)CO | CC/C(C)=P/C.CO | 100 ± 2 | 304 ± 9